Calculated reactions, lowest barriers found (electronic energies, gas phase; relative to separate molecules; ±0.9 kcal/mol)

{
  "reactant": "O=CC1C=CCC1.c1ccncc1",
  "reactions_kcal_mol": [
    {
      "product": "O=C[C@H]1CC[C@H]2[C@@H]3C=C[C@@H](N=C3)[C@H]21",
      "barrier": 29.9,
      "reaction_energy": -4.7,
      "type": "[4+2] cycloaddition"
    },
    {
      "product": "C1=C[C@H]([C@@H]2O[C@@H]3C=C[C@H]2N=C3)CC1",
      "barrier": 39.1,
      "reaction_energy": 16.1,
      "type": "[4+2] cycloaddition"
    },
    {
      "product": "O=C[C@H]1CC=C[C@H]1[C@H]1C=CC=CN1",
      "barrier": 50.8,
      "reaction_energy": 8.4,
      "type": "addition"
    }
  ]
}

{
  "reactant": "[SiH3]C1C=CCC1.c1ccncc1",
  "reactions_kcal_mol": [
    {
      "product": "[SiH3][C@H]1CC[C@@H]2[C@H]1[C@@H]1C=C[C@H]2N=C1",
      "barrier": 30.6,
      "reaction_energy": -4.1,
      "type": "[4+2] cycloaddition"
    },
    {
      "product": "[SiH3][C@H]1CC[C@H]2[C@H]3C=C[C@H](N=C3)[C@H]21",
      "barrier": 31.1,
      "reaction_energy": -4.2,
      "type": "[4+2] cycloaddition"
    },
    {
      "product": "[SiH3][C@H]1CC[C@H]2C3C=CN(C=C3)[C@@H]12",
      "barrier": 42.8,
      "reaction_energy": 13.9,
      "type": "[4+2] cycloaddition"
    },
    {
      "product": "[SiH3][C@H]1CC=C[C@@H]1[C@H]1C=CN=CC1",
      "barrier": 50.5,
      "reaction_energy": 9.0,
      "type": "addition"
    }
  ]
}

{
  "reactant": "N#CC1C=CCC1.c1ccncc1",
  "reactions_kcal_mol": [
    {
      "product": "N#C[C@H]1CC[C@@H]2[C@@H]3C=C[C@@H](N=C3)[C@@H]21",
      "barrier": 29.5,
      "reaction_energy": -6.7,
      "type": "[4+2] cycloaddition"
    },
    {
      "product": "N#C[C@H]1CC[C@H]2[C@@H]1[C@H]1C=C[C@@H]2N=C1",
      "barrier": 29.6,
      "reaction_energy": -7.1,
      "type": "[4+2] cycloaddition"
    },
    {
      "product": "C1=C[C@H](C2=N[C@@H]3C=C[C@H]2N=C3)CC1",
      "barrier": 41.3,
      "reaction_energy": 16.0,
      "type": "[4+2] cycloaddition"
    }
  ]
}